Isomers, calculated energies in kcal/mol (gas phase, electronic energies; best shapes found; machine-learned potential, ±0.6 kcal/mol)

isomer,energy
C=C(CNC)C(C)=N,0.0
CNCC1=C(C)NC1,20.0
[CH2-]C1=C(CNC)C[NH2+]1,68.6